Calculated relative energies of isomers, kcal/mol (electronic energies, gas phase; best shapes found; from a machine-learned potential)

COC(=O)CCNC(=O)OC  0.0
COC(=O)COC(=O)CCN  10.7 ± 0.8
COCC(=O)OC(=O)CCN  27.8 ± 0.8

CC(=O)COC(=O)CCO  0.0
C=C(O)COC(=O)CCO  9.3 ± 0.4
CC1=COC(O)(CCO)O1  16.9 ± 0.4
C=C1COC(O)(CCO)O1  17.5 ± 0.4
CC(=O)CO/C(O)=C/CO  28.4 ± 0.4

COC(=O)CC(=O)OCC(N)=O  0.0
COC(=O)CC1(O)NC(=O)CO1  6.8 ± 0.8
COC(=O)CC(=O)NC(=O)CO  9.8 ± 0.8
CO/C(O)=C/C(=O)OCC(N)=O  12.7 ± 0.8
COC(=O)CC(=O)OCC(=N)O  13.7 ± 0.8
COC(=O)CC(=O)O/C=C(\N)O  28.1 ± 0.8
COC(=O)CC(=O)O/C=C(\[NH3+])[O-]  44.4 ± 0.8

CC(C)[SiH2]C(C)(C)Br  0.0
CCC(Br)[SiH2]C(C)C  0.6 ± 0.6
CC(C)[SiH2]C(C)CBr  2.0 ± 0.6

O=C1CCCSCO1  0.0
C=CCC(=O)OCS  12.6 ± 0.6
C=C/C=C(/O)OCS  37.0 ± 0.6

CC(C)(C)COC(=O)CP(=O)(O)O  0.0
CC(C)(C)CO/C(O)=C/P(=O)(O)O  15.1 ± 0.9
CC(C)(C)COP1(O)(O)CC(=O)O1  22.8 ± 0.9
CC(C)(C)COC(=O)C=P(O)(O)O  29.1 ± 0.9

CCS(=O)OC(=O)CF  0.0
CS(=O)COC(=O)CF  9.5 ± 0.6
CS(=O)CO/C(O)=C/F  32.5 ± 0.6
[CH2-][S+]1COC(O)(CF)O1  33.2 ± 0.6
C[S+](O)[CH-]OC(=O)CF  36.0 ± 0.6
[CH2-][S+](O)COC(=O)CF  36.8 ± 0.6
C[S+]1[CH-]OC(O)(CF)O1  54.9 ± 0.7

C[C@H]1C[C@@](C)(CF)S1  0.0
CC(C)(CF)C1CS1  1.7 ± 0.6
C=CSCC(C)(C)F  1.7 ± 0.6
C=CSC(C)(C)CF  7.2 ± 0.6
C=CSCC(C)CF  8.9 ± 0.6

C[C@]12CC[C@H](C1)[C@H](S)O2  0.0
CC1(OC=S)CCCC1  5.6 ± 0.6
C[C@]12CCC[C@H]1[C@H](S)O2  11.9 ± 0.6

CC(=O)Cc1ccc(N)o1  0.0
CC(=O)CC1C=CC(=N)O1  0.9 ± 0.7
C/C(O)=C\c1ccc(N)o1  7.7 ± 0.7
NC1C=CC2(CC(=O)C2)O1  20.7 ± 0.7
CC(=O)CC(=O)CC=C=N  22.3 ± 0.7